Substituent effects on [R]C1CC(=O)NC1=O, computed (gas phase, no zero-point energy; closed-shell steps only; lowest routes found; ±3 kJ/mol)

R = cyclopropyl: O=C1CC(C2CC2)C(=O)N1 → NC(=O)CC(=C=O)C1CC1

barrier, kJ/mol
C#CC1CC(=O)NC1=O → C#CC(=C=O)CC(N)=O: 349
C=CC1CC(=O)NC1=O → C=CC(=C=O)CC(N)=O: 350
CC(=O)C1CC(=O)NC1=O → CC(=O)C(=C=O)CC(N)=O: 351
COC(=O)C1CC(=O)NC1=O → COC(=O)C(=C=O)CC(N)=O: 352
O=C1CC(C2CC2)C(=O)N1 → NC(=O)CC(=C=O)C1CC1: 353
O=C1CC(CCO)C(=O)N1 → NC(=O)CC(=C=O)CCO: 355
C=C(C)C1CC(=O)NC1=O → C=C(C)C(=C=O)CC(N)=O: 357
O=C1CC(B(O)O)C(=O)N1 → NC(=O)CC(=C=O)B(O)O: 357
NCC1CC(=O)NC1=O → NCC(=C=O)CC(N)=O: 357
CC(C)C1CC(=O)NC1=O → CC(C)C(=C=O)CC(N)=O: 358
CCC1CC(=O)NC1=O → CCC(=C=O)CC(N)=O: 359
NC(=O)C1CC(=O)NC1=O → NC(=O)CC(=C=O)C(N)=O: 360
CC1CC(=O)NC1=O → CC(=C=O)CC(N)=O: 361
CSC1CC(=O)NC1=O → CSC(=C=O)CC(N)=O: 363
O=C1CC(Cl)C(=O)N1 → NC(=O)CC(Cl)=C=O: 365
O=C1CC(C(F)(F)F)C(=O)N1 → NC(=O)CC(=C=O)C(F)(F)F: 365
O=C1CC(CCl)C(=O)N1 → NC(=O)CC(=C=O)CCl: 366
C#CCC1CC(=O)NC1=O → C#CCC(=C=O)CC(N)=O: 366
NC1CC(=O)NC1=O → NC(=O)CC(N)=C=O: 367
O=C1CC(CF)C(=O)N1 → NC(=O)CC(=C=O)CF: 368
COC1CC(=O)NC1=O → COC(=C=O)CC(N)=O: 369
O=C1CC(C(F)F)C(=O)N1 → NC(=O)CC(=C=O)C(F)F: 371
N#CCC1CC(=O)NC1=O → N#CCC(=C=O)CC(N)=O: 377
O=C1CC(F)C(=O)N1 → NC(=O)CC(F)=C=O: 377